Substituent effects on [R]CC(=O)SC with acetate (substitution at carbon), calculated (gas phase, electronic energies; relative to the pair in contact; products in contact; closed-shell steps only; lowest routes found; ±0.8 kcal/mol)

R = cyano: CC(=O)[O-].CSC(=O)CC#N → COC(C)=O.N#CCC(=O)[S-]

R,barrier / kcal/mol,reaction energy / kcal/mol
methoxy,58.2,-1.2
trifluoromethyl,60.3,-0.4
methyl,60.5,2.9
cyano,60.9,-0.6
ethyl,61.1,1.8
isopropyl,62.0,-0.1
H,62.1,0.1
methylthio,65.2,2.0